Isomers by computed energy, kcal/mol (gas phase, electronic energies; best shapes found; machine-learned potential, ±0.4 kcal/mol)

S=C1CSC1=S < S=C1SC12CS2 < S=C=C1SCS1
0.0, 17.4, 18.4